Calculated relative energies of isomers, kcal/mol (gas phase, no zero-point energy; best shapes found; from a machine-learned potential, ±0.3 kcal/mol)

CC#CC(C)/C=C\C < C=C1/C(=C/CC)C1C < C=C=C1[C@H](C)[C@H]1CC
0.0, 13.6, 15.3